Computed reactions, easiest found (electronic energies, gas phase; products apart; closed-shell steps only)

Reactant: CCC(=O)C/C(C=O)=N/C
Product: CCC(=O)/C=C(/C=O)NC
Reaction energy: -10.3 ± 0.7 kcal/mol
Barrier: 56.5 ± 0.7 kcal/mol

Reactant: S[C@]12CO[C@H](C1)C2
Product: C=COCC(=C)S
Reaction energy: 3.1 ± 0.5 kcal/mol
Barrier: 57.5 ± 2.1 kcal/mol

Reactant: S[C@]12CO[C@H](C1)C2
Product: CC1CC(=S)CO1
Reaction energy: -18.6 ± 0.5 kcal/mol
Barrier: 61.4 ± 0.5 kcal/mol

Reactant: S[C@]12CO[C@H](C1)C2
Product: CC1(S)C[C]OC1
Reaction energy: 26.0 ± 0.5 kcal/mol
Barrier: 66.4 ± 0.5 kcal/mol

Reactant: S[C@]12CO[C@H](C1)C2
Product: COC1CC(=S)C1
Reaction energy: 5.4 ± 0.5 kcal/mol
Barrier: 75.1 ± 0.5 kcal/mol

Reactant: S[C@]12CO[C@H](C1)C2
Product: OCC1(S)C=CC1
Reaction energy: 4.9 ± 0.5 kcal/mol
Barrier: 76.7 ± 0.5 kcal/mol

Reactant: FN1CCCO1
Product: C1=NOCC1.F
Reaction energy: -31.2 ± 0.4 kcal/mol
Barrier: 34.3 ± 0.4 kcal/mol

Reactant: FN1CCCO1
Product: FC1CCON1
Reaction energy: -33.9 ± 0.4 kcal/mol
Barrier: 54.5 ± 0.5 kcal/mol